Computed reactions and their energies (gas phase, electronic energies; products apart; closed-shell steps only; ±0.03 eV)

reactant: CC1=C[O:1][C:2](C)([OH:3])N1
product: C/C(=C/[OH:1])N[C:2](C)=[O:3]
bonds: broken O1-C2, O3-H4; formed O1-H4
reaction energy: -0.55 eV

reactant: CC1=CO[C:1](C)([OH:2])[NH:3]1
product: Cc1co[c:1](C)[n:3]1.[OH2:2]
bonds: broken C1-O2, N3-H4; formed O2-H4
reaction energy: -0.28 eV

reactant: CC1=CO[C:1](C)([OH:2])[NH:3]1
product: C/C(=C/O[C:1](C)=[O:2])[NH2:3]
bonds: broken C1-N3, O2-H4; formed N3-H4
reaction energy: -0.37 eV

reactant: N#CC1=C[SiH:1](N)[O:2][CH2:3]C1
product: N#C/C(=C/[SiH2:1]N)C[CH:3]=[O:2]
bonds: broken Si1-O2, C3-H4; formed Si1-H4
reaction energy: 1.96 eV

reactant: N#CC1=[CH:1][SiH:2]([NH2:3])OCC1
product: N#CC(CCO[SiH:2]=[NH:3])=[CH2:1]
bonds: broken C1-Si2, N3-H4; formed C1-H4
reaction energy: 2.09 eV

reactant: N#CC1=C[SiH:1](N)[O:2][CH2:3]C1
product: N#C/C(=C/[Si:1](N)=[O:2])C[CH3:3]
bonds: broken Si1-H4, O2-C3; formed C3-H4
reaction energy: 0.41 eV

reactant: N#C[C:1]1=[CH:2][SiH]([NH2:3])OCC1
product: N#C[C@H:1]1CCO[Si@H]2[C@@H:2]1[NH:3]2
bonds: broken N3-H4; formed C1-H4, C2-N3
reaction energy: 1.57 eV

reactant: C(C1=[CH:2][SiH]([NH2:3])OCC1)#[N:1]
product: C(=C1CCO[Si@H]2[C@@H:2]1[NH:3]2)=[NH:1]
bonds: broken N3-H4; formed N1-H4, C2-N3
reaction energy: 2.72 eV